Calculated reactions, lowest barriers found (electronic energies, gas phase; relative to the pair in contact; products in contact; ±9 kJ/mol)

Reactant: NC=C=O.O=[N+]=O
Product: O=C=C[NH2+]ON=O
Barrier: 79 kJ/mol
Reaction energy: 45 kJ/mol

Reactant: NC=C=O.O=[N+]=O
Product: N=CC#[O+].O=[NH+][O-]
Barrier: 114 kJ/mol
Reaction energy: -8 kJ/mol